Calculated relative energies of isomers, kJ/mol (gas phase, electronic energies; best shapes found; machine-learned potential, ±2 kJ/mol)

CC1=NC=CCC1  0
CC1=CCC=CN1  1
C[C@@H]1N=C[C@@H]2C[C@@H]21  51